Calculated reactions, lowest barriers found (electronic energies, gas phase; relative to separate molecules; products apart, ions in contact; closed-shell steps only)

reaction, barrier, reaction energy (kcal/mol)
FCC1CC=NN1 >> FCC1C=C[N-][NH2+]1  62 ± 1  35 ± 1
FCC1CC=NN1 >> C=C[N-]/[NH+]=C/CF  65 ± 1  38 ± 1
FCC1CC=NN1 >> C=C1CC=NN1.F  67 ± 1  8 ± 1
FCC1CC=NN1 >> FCC1C[C]NN1  75 ± 1  38 ± 1
CN(C)C.NCC(=O)Cl >> C[N+](C)(C)C(=O)CN.[Cl-]  7 ± 1  4 ± 1
CN(C)C.NCC(=O)Cl >> CCl.CN(C)C(=O)CN  56 ± 1  -11 ± 1
CN(C)C.NCC(=O)Cl >> COC(Cl)(CN)N(C)C  63 ± 1  -2 ± 1
N#CCC(=O)Cl.c1cc[nH]c1 >> N#CC[C@@]1(Cl)O[C@H]2C=C[C@@H]1N2  23 ± 1  13 ± 1
N#CCC(=O)Cl.c1cc[nH]c1 >> Cl.N#CCC(=O)n1cccc1  30 ± 1  -8 ± 1
N#CCC(=O)Cl.c1cc[nH]c1 >> N#CCC(O)(Cl)n1cccc1  46 ± 1  -7 ± 1
N#CCC(=O)Cl.c1cc[nH]c1 >> N#CC[C@@](O)(Cl)[C@H]1C=CN=C1  47 ± 1  6 ± 1
O=C(Cl)CCO.Oc1ccccc1 >> O=C1C=CC=C[C@@H]1[C@@](O)(Cl)CCO  30 ± 1  8 ± 1
O=C(Cl)CCO.Oc1ccccc1 >> O=C(Cl)CCOC1C=CC=C(O)C1  64 ± 1  17 ± 1
O=C(Cl)CCO.Oc1ccccc1 >> O=C(Cl)CCOC1C=CC(O)=CC1  70 ± 1  20 ± 1
C=CC(=C)C.O=C(Cl)Cc1ccccc1 >> CC1=CC[C@@H]2C=CC=C[C@]2(CC(=O)Cl)C1  38 ± 1  -9 ± 1
FB(F)F.O=C(Cl)COC(F)(F)F >> FB(F)OC(F)(Cl)COC(F)(F)F  29 ± 1  5 ± 1
FB(F)F.O=C(Cl)COC(F)(F)F >> FB(F)Cl.O=C(F)COC(F)(F)F  30 ± 1  13 ± 1
C1O[Si]12CS2.CO[Si]1(O)CC1 >> CO[Si@@]1(O)CC[Si@]2(CO2)CS1  4 ± 1  -77 ± 1
C1O[Si]12CS2.CO[Si]1(O)CC1 >> CO[Si@@]1(O)CC[Si@@]2(CO2)CS1  7 ± 1  -73 ± 1
C1O[Si]12CS2.CO[Si]1(O)CC1 >> CO[Si]1(OC[Si]2(O)CS2)CC1  26 ± 1  -45 ± 1
C1O[Si]12CS2.CO[Si]1(O)CC1 >> CO[Si@@]1(O)CCC[Si@]2(CS2)O1  30 ± 1  -138 ± 1
O=C(Cl)CCF >> Cl.O=C=CCF  46 ± 1  27 ± 1
O=C(Cl)CCF >> C=CC(=O)Cl.F  59 ± 1  12 ± 1
O=C(Cl)CCF >> C=C.O=C(F)Cl  70 ± 1  22 ± 1
O=C(Cl)CCF >> O/C(Cl)=C/CF  75 ± 1  19 ± 1
O=C(Cl)CCF >> O/C(Cl)=C\CF  76 ± 1  19 ± 1
O=C(Cl)CCF >> O=C(F)CCCl  83 ± 1  -9 ± 1
O=C(Cl)CCF >> FCCCl.[C-]#[O+]  84 ± 1  11 ± 1
CCCC(N)(CC)CS >> C=S.CCCC(N)CC  73 ± 1  30 ± 1
CCCC(N)(CC)CS >> CC/C=C(/CC)CS.N  78 ± 1  15 ± 1
CCCC(N)(CC)CS >> CCC.CCC(=N)CS  83 ± 2  15 ± 1
CCCC(N)(CC)CS >> CCCC(=N)CC.CS  97 ± 1  17 ± 1
NN.O=C(Cl)CC1CC1 >> Cl.NNC(=O)CC1CC1  5 ± 1  -15 ± 1
C=CCC(=O)Cl.F >> C=CCC(=O)F.Cl  24 ± 1  -3 ± 1
C=CCC(=O)Cl.F >> C=CCC(O)(F)Cl  41 ± 1  -3 ± 1
C=CCC(=O)Cl.F >> CC(F)CC(=O)Cl  46 ± 1  -17 ± 1
C=CCC(=O)Cl.F >> O=C(Cl)CCCF  50 ± 1  -14 ± 1
C=CCC(=O)Cl.F >> O[C@@]1(Cl)C[C@H]1CF  51 ± 1  14 ± 1
BO.CC(=O)NCC(=O)Cl >> C/C(=[NH+]/CC=O)OBO.[Cl-]  12 ± 1  6 ± 1
BO.CC(=O)NCC(=O)Cl >> CC(=O)NCC1(Cl)O[BH2-][OH+]1  21 ± 1  4 ± 1
BO.CC(=O)NCC(=O)Cl >> BOC(=O)CNC(C)=O.Cl  25 ± 1  -2 ± 1
BO.CC(=O)NCC(=O)Cl >> CC(=O)N(BO)CC(=O)Cl.[H][H]  31 ± 1  -20 ± 1
BO.CC(=O)NCC(=O)Cl >> BOC(O)(Cl)CNC(C)=O  45 ± 1  -6 ± 1